Loss of hydrogen chloride, calculated barrier and reaction energy (gas phase, electronic energies; relative to the pair in contact; products in contact; closed-shell steps only; ±0.6 kcal/mol)

(barrier, reaction energy; kcal/mol)
- C=C(C)Oc1ccccc1.[Cl-] → C=C=C.Cl.[O-]c1ccccc1: 57, +48
- C=C(C)S(C)(=O)=O.[Cl-] → C=C=C.CS(=O)[O-].Cl: 61, +52
- C/C=C/CCl.[Cl-] → C=C=CC.Cl.[Cl-]: 37, +14
- C=C(C)S(C)(=O)=O.[Cl-] → C#CC.CS(=O)[O-].Cl: 61, +50
- C=C/C=C\C#N.[Cl-] → C#CC=C.Cl.[C-]#N: 74, +66
- C/C=C/CCl.[Cl-] → C=CC=C.Cl.[Cl-]: 29, +12
- C=C(C)Oc1ccccc1.[Cl-] → C#CC.Cl.[O-]c1ccccc1: 55, +46